Computed reactant, transition state and product (electronic energies, gas phase; ±0.7 kcal/mol)

CN(S)C(C#N)(CF)ON → C/[N+]([S-])=C(\C#N)CF.NO

18
reactant, positions in Å
C -1.50 0.56 1.16
N -0.67 -0.54 0.66
S 0.00 -1.49 1.88
C 0.19 -0.31 -0.49
C -0.55 0.52 -1.48
N -1.09 1.16 -2.27
C 0.53 -1.65 -1.14
F 1.19 -1.43 -2.33
O 1.44 0.28 -0.22
N 1.26 1.64 0.22
H -2.01 1.04 0.32
H -2.25 0.13 1.82
H -0.92 1.31 1.70
H 0.91 -0.63 2.40
H -0.39 -2.19 -1.35
H 1.18 -2.22 -0.48
H 1.65 2.19 -0.53
H 1.90 1.71 1.00

18
transition state, 35 kcal/mol above the reactant
C -1.70 0.54 1.06
N -0.76 -0.50 0.65
S 0.19 -1.22 1.94
C -0.04 -0.40 -0.49
C -0.48 0.60 -1.45
N -0.83 1.39 -2.22
C 0.46 -1.67 -1.13
F 1.20 -1.36 -2.25
O 1.56 0.21 0.03
N 1.37 1.55 0.51
H -2.25 0.90 0.20
H -2.40 0.08 1.76
H -1.19 1.36 1.55
H 1.38 -0.43 0.96
H -0.41 -2.26 -1.44
H 1.07 -2.24 -0.44
H 2.15 2.06 0.11
H 1.54 1.48 1.52

18
product, 4 kcal/mol relative to the reactant
C -1.67 0.61 1.03
N -0.86 -0.49 0.49
S -0.39 -1.69 1.57
C -0.47 -0.49 -0.75
C -0.80 0.60 -1.61
N -1.06 1.50 -2.30
C 0.37 -1.61 -1.28
F 0.49 -1.48 -2.64
O 2.31 0.11 0.93
N 1.62 1.37 0.91
H -2.24 1.08 0.23
H -2.34 0.19 1.77
H -0.99 1.32 1.48
H 1.67 -0.48 1.34
H -0.11 -2.56 -1.04
H 1.36 -1.58 -0.82
H 1.83 1.74 -0.01
H 2.15 1.95 1.56

Bond lengths, start to saddle to product (Å; atoms in order): S3-H14 1.35, 1.73, 2.40; C4-O9 1.41, 1.80, 3.30; O9-H14 2.82, 1.15, 0.97


CC(=S)C1(Cl)OCCS1 → C/C([S-])=C1\OCC[S+]1Cl ([1,2] shift of a group)

16
reactant, positions in Å
C -0.15 -2.45 0.54
C 0.85 -1.36 0.72
S 2.16 -1.45 1.66
C 0.58 -0.11 -0.11
Cl 1.29 -0.52 -1.77
O -0.77 0.10 -0.24
C -0.99 1.41 -0.76
C -0.15 2.37 0.08
S 1.33 1.41 0.54
H -0.22 -2.71 -0.52
H 0.14 -3.32 1.12
H -1.13 -2.10 0.85
H -2.05 1.60 -0.69
H -0.67 1.43 -1.81
H -0.68 2.67 0.98
H 0.13 3.25 -0.49

16
transition state, 27 kcal/mol above the reactant
C -0.19 -2.52 0.63
C 0.75 -1.40 0.92
S 2.20 -1.54 1.62
C 0.30 -0.06 0.48
Cl 1.59 0.52 -2.20
O -0.85 0.03 -0.10
C -1.04 1.33 -0.75
C -0.06 2.32 -0.14
S 1.22 1.31 0.67
H -0.38 -2.57 -0.44
H 0.23 -3.46 0.98
H -1.15 -2.35 1.12
H -2.08 1.59 -0.58
H -0.81 1.15 -1.80
H -0.50 2.97 0.60
H 0.45 2.88 -0.93

16
product, 20 kcal/mol relative to the reactant
C -0.37 -2.47 0.96
C 0.70 -1.42 0.91
S 2.23 -1.65 1.42
C 0.30 -0.15 0.35
Cl 2.38 1.52 -1.91
O -0.90 -0.06 -0.26
C -0.99 1.19 -0.98
C -0.10 2.18 -0.27
S 1.31 1.17 0.26
H -0.68 -2.73 -0.06
H 0.00 -3.36 1.46
H -1.25 -2.09 1.47
H -2.03 1.49 -0.98
H -0.63 1.02 -2.00
H -0.56 2.59 0.63
H 0.28 2.97 -0.92

Changing bonds at start, saddle and product (Å; atoms numbered as listed): C4-Cl5 1.85, 3.03, 3.50; Cl5-S9 3.01, 3.00, 2.45